Loss of ethylene, calculated reaction energy (gas phase, no zero-point energy; products apart; closed-shell steps only; ±0.7 kcal/mol)

(reaction energy; kcal/mol)
- CCSC(P)=C=C=O → C=C.O=C=CC(P)=S: +12.6
- CCO/C(=C(\C)F)C(F)F → C=C.CC(F)C(=O)C(F)F: +11.2
- CCSC(=N)O → C=C.NC(O)=S: +12.8
- C=NC(P)(CC)C(=C)S → C=C.C=N/C(P)=C(\C)S: +18.2
- CCN(C=O)CC(F)(F)F → C=C.O/C=N/CC(F)(F)F: +33.1
- CCN(C=O)CCC(C)=O → C=C.CC(=O)CCNC=O: +21.7